Computed reactions and their energies (gas phase, electronic energies; reactants and products apart; closed-shell steps only; from a machine-learned potential)

reactant: CC(=O)C1CO1.CSC1(S)C=C1
product: CS[C@@]1(S)C[C@H]1O/C(C)=C1\CO1
reaction energy: -17 ± 1 kcal/mol


reactant: O=C1C=CSCN1CO
product: C=O.OC1=NCSC=C1
reaction energy: 29 ± 1 kcal/mol

reactant: O=C1C=CSCN1CO
product: C=NCO.O=C=CC=S
reaction energy: 55 ± 1 kcal/mol

reactant: O=C1C=CSCN1CO
product: C=O.O=C1C=CSCN1
reaction energy: 21 ± 1 kcal/mol

reactant: O=C1C=CSCN1CO
product: OC12C=CSCN1CO2
reaction energy: 27 ± 1 kcal/mol

reactant: O=C1C=CSCN1CO
product: O=C1CC2OCN1CS2
reaction energy: 13 ± 1 kcal/mol

reactant: O=C1C=CSCN1CO
product: O=C/C=C\S/C=N/CO
reaction energy: 31 ± 1 kcal/mol


reactant: Cc1ccc(CC(N)N=O)cc1
product: Cc1ccc(C)cc1.N=CN=O
reaction energy: 27 ± 2 kcal/mol


reactant: CC(C)NC1(C)CCCO1
product: C/C(CCCO)=N\C(C)C
reaction energy: 5 ± 1 kcal/mol

reactant: CC(C)NC1(C)CCCO1
product: C=C(CCCO)NC(C)C
reaction energy: 9 ± 1 kcal/mol

reactant: CC(C)NC1(C)CCCO1
product: C=C1CCCO1.CC(C)N
reaction energy: 20 ± 1 kcal/mol

reactant: CC(C)NC1(C)CCCO1
product: CCCO/C(C)=N/C(C)C
reaction energy: 2 ± 1 kcal/mol

reactant: CC(C)NC1(C)CCCO1
product: C.CC(C)/N=C1/CCCO1
reaction energy: 6 ± 1 kcal/mol


reactant: C#CCBCCC=C
product: C=C=CBCCC=C
reaction energy: -7 ± 1 kcal/mol

reactant: C#CCBCCC=C
product: C#CCB1CCCC1
reaction energy: -27 ± 1 kcal/mol


reactant: C[C@@H]1[C@@H](Cl)CS[C@@]1(C)O
product: CC(=O)[C@H](C)[C@@H](Cl)CS
reaction energy: 7 ± 1 kcal/mol

reactant: C[C@@H]1[C@@H](Cl)CS[C@@]1(C)O
product: C=C(O)[C@H](C)[C@@H](Cl)CS
reaction energy: 18 ± 1 kcal/mol

reactant: C[C@@H]1[C@@H](Cl)CS[C@@]1(C)O
product: CC1=CCSC1(C)O.Cl
reaction energy: 15 ± 1 kcal/mol

reactant: C[C@@H]1[C@@H](Cl)CS[C@@]1(C)O
product: C[C@@H]1C=CS[C@@]1(C)O.Cl
reaction energy: 17 ± 1 kcal/mol

reactant: C[C@@H]1[C@@H](Cl)CS[C@@]1(C)O
product: CC1=C(C)C(Cl)CS1.O
reaction energy: 10 ± 1 kcal/mol

reactant: C[C@@H]1[C@@H](Cl)CS[C@@]1(C)O
product: CC(=S)[C@H](C)[C@@H](Cl)CO
reaction energy: 19 ± 1 kcal/mol


reactant: CBC(C)=O
product: C=[BH-]C(C)=[OH+]
reaction energy: 23 ± 1 kcal/mol

reactant: CBC(C)=O
product: CC1(C)BO1
reaction energy: -10 ± 1 kcal/mol

reactant: CBC(C)=O
product: C=C(O)BC
reaction energy: 3 ± 1 kcal/mol

reactant: CBC(C)=O
product: C/B=C(\C)O
reaction energy: 31 ± 1 kcal/mol


reactant: CO[C@@]1(Br)SCO[C@]1(F)NO
product: COC1(Br)SCO/C1=N\O.F
reaction energy: 4 ± 1 kcal/mol

reactant: CO[C@@]1(Br)SCO[C@]1(F)NO
product: COC(Br)(SCO)/C(F)=N/O
reaction energy: 4 ± 1 kcal/mol

reactant: CO[C@@]1(Br)SCO[C@]1(F)NO
product: COC(Br)(SCO)/C(F)=N\O
reaction energy: 10 ± 1 kcal/mol


reactant: CN(O)C(=O)C1CC=N1
product: C=C/N=C/C(=O)N(C)O
reaction energy: -6 ± 1 kcal/mol

reactant: CN(O)C(=O)C1CC=N1
product: CN(O)/C(O)=C1/CC=N1
reaction energy: 24 ± 1 kcal/mol

reactant: CN(O)C(=O)C1CC=N1
product: C=NC(=O)C1CC=N1.O
reaction energy: -12 ± 1 kcal/mol


reactant: N#CCC(CS)N=O
product: N#CCC1CS[NH+]1[O-]
reaction energy: 20 ± 1 kcal/mol

reactant: N#CCC(CS)N=O
product: N#CCC(C=S)NO
reaction energy: -1 ± 1 kcal/mol

reactant: N#CCC(CS)N=O
product: N=C1CC(N=O)CS1
reaction energy: -5 ± 1 kcal/mol

reactant: N#CCC(CS)N=O
product: O=NC1C[C]NSC1
reaction energy: 46 ± 1 kcal/mol


reactant: CCC[C@@H](O)[C@H](N)F
product: CCCC(O)C=N.F
reaction energy: 16 ± 1 kcal/mol

reactant: CCC[C@@H](O)[C@H](N)F
product: CCCC=O.NCF
reaction energy: 18 ± 1 kcal/mol


reactant: CCC1(CNOC)CN=CO1
product: CCC1(C=N)CN=CO1.CO
reaction energy: -19 ± 1 kcal/mol

reactant: CCC1(CNOC)CN=CO1
product: C=O.CCC1(CN)CN=CO1
reaction energy: -22 ± 1 kcal/mol

reactant: CCC1(CNOC)CN=CO1
product: CCC(/C=N\C=O)CNOC
reaction energy: 10 ± 1 kcal/mol

reactant: CCC1(CNOC)CN=CO1
product: CCC12CN(CO1)N(OC)C2
reaction energy: 21 ± 1 kcal/mol

reactant: CCC1(CNOC)CN=CO1
product: C/C=C(/CNC=O)CNOC
reaction energy: 0 ± 1 kcal/mol

reactant: CCC1(CNOC)CN=CO1
product: CC/C(=C\NOC)CNC=O
reaction energy: -1 ± 1 kcal/mol